Easiest reactions found, calculated (electronic energies, gas phase; products apart; closed-shell steps only)

C[C@@]1(O)[C@@H]2CC[C@@H](S)[C@@]1(C)C2
1. CC(=O)[C@]1(C)CCCC[C@H]1S; activation energy 76 ± 1 kcal/mol; reaction energy -17 ± 1 kcal/mol


CO/C(=C\C(C)C)NS
1. CO/C(CC(C)C)=[NH+]/[S-]; activation energy 27 ± 1 kcal/mol; reaction energy -7 ± 1 kcal/mol  ([1,4] hydrogen shift)
2. CO/C(CC(C)C)=N\S; activation energy 53 ± 1 kcal/mol; reaction energy -12 ± 1 kcal/mol  ([1,3] hydrogen shift)
3. CC(C)C(C)C(=O)NS; activation energy 54 ± 2 kcal/mol; reaction energy -35 ± 1 kcal/mol  ([1,3] shift of a group)
4. COC(=N)C=C(C)C.S; activation energy 55 ± 2 kcal/mol; reaction energy -8 ± 1 kcal/mol  (loss of hydrogen sulfide)


BC(=S)ON=C=S
1. S=C=NOC1=[S+][BH2-]1; activation energy 8 ± 1 kcal/mol; reaction energy -2 ± 1 kcal/mol  (ring closure (ring of 3))